Computed reactions and their energies (gas phase, no zero-point energy; products apart; ±0.6 kcal/mol)

C[C@@:1]1([Br:2])[C@H](O)OC[O:4][CH2:3]1 → C[C@@:1]1([CH2:3][Br:2])[C@H](O)OC[O:4]1 (rearrangement): broken C1–Br2, C3–O4; formed C1–O4, Br2–C3; reaction energy 2.6 kcal/mol

C[C@]1(Br)COC[O:1][C@H:2]1[OH:3] → CC(Br)(COC[OH:1])[CH:2]=[O:3] (rearrangement): broken O1–C2, O3–H4; formed O1–H4; reaction energy 9.2 kcal/mol

C[C@@:1]1([Br:2])[C@H](O)OCO[CH2:3]1 → C[C:1]1=[CH:3]OCOC1O.[BrH:2] (loss of hydrogen bromide): broken C1–Br2, C3–H4; formed Br2–H4; reaction energy 16.4 kcal/mol

O[C@@H]1OCOC[C@:2]1([CH3:1])[Br:3] → O[C@@H]1OCOC[C@@H:2]1[CH2:1][Br:3] (rearrangement): broken C1–H4, C2–Br3; formed C1–Br3, C2–H4; reaction energy 2.4 kcal/mol

C[C@:1]1(Br)COCO[C@H:2]1[OH:3] → C[CH:1](Br)COCO[CH:2]=[O:3] (rearrangement): broken C1–C2, O3–H4; formed C1–H4; reaction energy 0.6 kcal/mol

O[C@H:4]1[C@:2](Br)([CH3:1])COC[O:3]1 → O[C@@H:4]([CH3:1])[C@:2]1(Br)COC[O:3]1 (rearrangement): broken C1–C2, O3–C4; formed C1–C4, C2–O3; reaction energy 6.4 kcal/mol